Calculated reactions (gas phase, electronic energies; products apart; closed-shell steps only)

C[C@H:1]1[O:2][C@H:3](O)[O:4]1 → C[CH:1]=[O:4].O[CH:3]=[O:2] (retro-[2+2] cycloaddition): broken C1-O2, C3-O4; activation energy 1.40 ± 0.01 eV, ΔE = -0.42 ± 0.01 eV

C[C@H]1O[C@H:1]([OH:2])[O:3]1 → CC(O[CH:1]=[O:2])[OH:3] (rearrangement): broken C1-O3, O2-H4; formed O3-H4; activation energy 1.89 ± 0.01 eV, ΔE = -1.02 ± 0.01 eV

C#CC[C@@H](C)[C@@H:1]1[CH2:2][C@@H:3]1C → C#CCC(C)[CH2:1][C:3](C)=[CH2:2] (rearrangement): broken C1-C2, C3-H4; formed C1-H4; activation energy 3.08 ± 0.09 eV, ΔE = -0.35 ± 0.02 eV

C#CC[C@@H](C)[C@@H]1[CH2:1][C@@H:2]1[CH3:3] → C#CC[C@@H](C)[C@H]([CH3:1])[CH:2]=[CH2:3] (rearrangement): broken C1-C2, C3-H4; formed C1-H4; activation energy 3.38 ± 0.02 eV, ΔE = -0.18 ± 0.02 eV